Isomers, calculated energies in kcal/mol (gas phase, electronic energies; best shapes found; machine-learned potential)

| isomer | energy |
|---|---|
| N=C[C@@H]1C[C@@](N)(O)CCO1 | 0.0 |
| N=CC[C@@H]1OCC[C@]1(N)O | 5.0 ± 0.7 |
| N=C/C=C/C(N)(O)CCO | 11.3 ± 0.7 |
| N/C=C/[C@@H]1N[C@]1(O)CCO | 25.7 ± 0.7 |

| isomer | energy |
|---|---|
| CC(C)C(=O)C(=O)CO | 0.0 |
| CC(C)C(=O)/C(O)=C\O | 1.0 ± 0.4 |
| CC(C)=C(O)C(=O)CO | 6.5 ± 0.4 |
| CC(C)C1(O)OCC1=O | 13.5 ± 0.4 |

| isomer | energy |
|---|---|
| C=C(/C=C(Br)\C=C\C)NC | 0.0 |
| CN/C(C)=C1/C(Br)=CC1C | 7.7 ± 0.7 |
| C/C=C/C(Br)=C=C(C)NC | 11.4 ± 0.7 |
| C/N=C(\C)[C@@]12[C@@H]([C@H]1C)[C@H]2Br | 19.0 ± 0.7 |
| CCC1C(Br)=C1/C(C)=N/C | 28.2 ± 0.7 |

| isomer | energy |
|---|---|
| C=N/N=C/NS | 0.0 |
| S/N=C/N1CN1 | 21.5 ± 0.4 |
| [S-]N/C=[N+]1\CN1 | 26.5 ± 0.4 |
| SNC1N2CN12 | 30.6 ± 0.4 |
| SNCN1C=N1 | 40.4 ± 0.4 |
| SN/C=[N+]1/C[N-]1 | 47.5 ± 0.4 |

| isomer | energy |
|---|---|
| CCC(F)CC(=N)CN | 0.0 |
| CCC(CF)C(=N)CN | 2.9 ± 0.6 |
| CC/C(CF)=C(/N)CN | 6.6 ± 0.6 |
| CCC(/C=N/CN)CF | 9.6 ± 0.6 |
| CC[C@@H](CF)[C@]1(N)CN1 | 18.1 ± 0.6 |

| isomer | energy |
|---|---|
| C[C@H]1CP[C@H]2CCN([SiH2]1)S2 | 0.0 |
| C[C@@]1([SiH3])CP[C@H]2CCN1S2 | 26.0 ± 0.7 |
| CCN1SC=PCC1(C)[SiH3] | 36.5 ± 0.7 |
| C=C([SiH3])CPC1CCNS1 | 36.7 ± 0.7 |
| CC1([SiH3])CP=CCCN1S | 45.8 ± 0.7 |

| isomer | energy |
|---|---|
| N/C=C1/CC(Cl)C1=O | 0.0 |
| N=CC1=C(O)C(Cl)C1 | 9.8 ± 0.6 |
| O[C@@]12NC=C1C[C@@H]2Cl | 54.5 ± 0.6 |

| isomer | energy |
|---|---|
| C=C/C(C)=N/C(C)=C=S | 0.0 |
| C=C/C(C)=N\C(C)=C=S | 0.9 ± 0.6 |
| CC(=C=S)N1CC=C1C | 19.7 ± 0.6 |
| CC1=[N+](/C(C)=C/[S-])C=C1 | 39.4 ± 2.1 |

| isomer | energy |
|---|---|
| N/C(=C/S)NCOC=O | 0.0 |
| N=C(C=S)NCOCO | 15.9 ± 0.7 |
| NC1(C=S)NCOCO1 | 19.6 ± 0.7 |
| C=NC(N)(C=S)OCO | 29.7 ± 0.7 |
| N[C@@]12OCOCN1[C@H]2S | 32.0 ± 0.7 |

| isomer | energy |
|---|---|
| CC1=C(Br)CC=CC1=O | 0.0 |
| C=C1C(=O)[C@H]2C[C@]1(Br)C2 | 24.8 ± 0.6 |
| C=C/C=C(/Br)C(C)=C=O | 33.1 ± 0.6 |
| C=C1C(=O)[C@@H]2CC[C@]12Br | 39.6 ± 0.6 |
| CC(=C=O)C1(Br)C=CC1 | 43.2 ± 0.6 |
| C[C@@H]1C(=O)[C@H]2C=C[C@@]12Br | 43.3 ± 0.7 |